Ring closure (ring of 4), calculated (electronic energies, gas phase; machine-learned potential)

(barrier, reaction energy; kcal/mol)
C=C(CC)/N=C(\C)SC | CCC1=NC(C)(SC)C1 | 40.0 ± 0.6 | +7.0 ± 0.6
C=C(Cl)C(=C)C(C)=C=O | CC(=C=O)C1=C(Cl)CC1 | 40.2 ± 0.7 | +3.0 ± 0.6
C=C=C(C)C(=C)C(C)O | C=C1CC(C(C)O)=C1C | 38.4 ± 0.4 | -5.6 ± 0.4
C=C(C(F)=S)C(C)=C=O | CC(=C=O)C1=C(F)SC1 | 36.5 ± 0.6 | +8.9 ± 0.6
NCCC(=S)N=C=S | NCCC1=NC(=S)S1 | 20.4 ± 0.6 | +13.7 ± 0.6
C/C(=N\F)C(=C=O)N=O | CC1=C(N=O)C(=O)N1F | 20.6 ± 0.6 | +16.8 ± 2.1
C/C(=N\F)C(=C=O)N=O | C/C(=N\F)C1=NOC1=O | 8.6 ± 0.7 | -12.9 ± 0.6
C=C(Cl)C(=C)C(C)=C=O | C=C(Cl)C1=C(C)C(=O)C1 | 24.9 ± 0.6 | -6.0 ± 0.6
CC=C=N/C=C/P(C)Cl | C/C=C1/N=CC1P(C)Cl | 37.8 ± 0.6 | -2.5 ± 0.6
C=C/N=C\SC | CSC1CC=N1 | 46.6 ± 0.4 | +9.2 ± 0.4